Isomers by computed energy, kJ/mol (gas phase, no zero-point energy; best shapes found; ±2 kJ/mol)

CC1=C(C#N)C(F)COC1 < CC1(F)COCC=C1C#N < C=C(C)[C@H](C#N)[C@@H](F)C=O < C=C(F)/C(C#N)=C(/C)CO < [C-]#[N+]C1=C(C)COCC1F < C=C1COCC(F)C1=C=N
0, 1, 39, 54, 95, 122

---

C[C@]1(F)OC[C@](C)(O)O1 < COC(C)(F)OC(C)=O < C=C(O)OC(C)(F)OC
0, 10, 109

---

O=C=C/C=C/Cl < O=C1CC=C1Cl < C=CC(Cl)=C=O < O=C1[C@H]2C[C@@]12Cl < O=C1C/C1=C\Cl < OC1=CC=C1Cl
0, 8, 27, 113, 127, 213

---

CC[Si]1(F)CN1 < [CH]N[SiH](F)CC < [CH2-]/[NH+]=[Si](/F)CC < C/C=[Si](/F)CN
0, 90, 101, 125

---

CCC1=C([SiH3])C(C)S1 < C/C=C(/[SiH3])C(=S)CC < C/C=C([SiH3])\C(S)=C/C < C=C/C([SiH3])=C(\S)CC < C/C=C1\SC1([SiH3])CC < C/C=C1/[SiH2]C1(S)CC
0, 12, 16, 30, 34, 92

---

C[C@H]1CC[C@H](S)[C@@]1(C)C=O < C[C@H]1CCC(=S)[C@@]1(C)CO < C=CCC/C(S)=C(\C)CO < C=C(CO)C(C)CCC=S
0, 13, 116, 120

---

C=C(C)N(CC)C(=O)CC < C=C1COC(CC)N1CC < C=C(C)N(CC)/C(O)=C/C < C/C=C(/[O-])[N+](CC)=C(C)C
0, 69, 97, 143

---

CNSCCC(N)=O < CN1SCCC1(N)O < CNSCCC(=N)O < C=NC(N)(O)CCS
0, 36, 46, 50

---

C[Si]1(C)SCS1 < CS[Si]1(C)CS1 < C[Si]1(CS)CS1 < CS[SiH](C)C=S < C=[Si](SC)SC < C=[Si](C)SSC < C=[Si](CS)SC
0, 61, 128, 160, 181, 211, 245

---

CC(/C=N\N)=C/N < CC(C=N)/C=N/N < C/C(C=N)=C\NN < C/C(=C/N)C1NN1
0, 22, 37, 78